[1,5] hydrogen shift, calculated (electronic energies, gas phase; closed-shell steps only; ±3 kJ/mol)

(reaction energy; kJ/mol)
C/C(O)=C1/C(=O)C=CC1F | CC(=O)C1=C(O)C=CC1F | 17
N/C=C1/CNC(=C=O)C1=O | N=CC1=C(O)C(=C=O)NC1 | 43
CON/C(=N/C=O)C1=NC1 | CON/C(N=C=O)=C1\CN1 | -25
C=C(Br)C1=C(C)C1 | CC1=CC/1=C(\C)Br | 18
CCOCC#C/C(P)=N\Cl | CCOC=C=C=C(P)NCl | 51
CC/C(C)=C(\F)C=N | C/C=C(C)\C(F)=C\N | 6
CC/C(C#N)=C(\C)SC | C=C(SC)C(=C=N)CC | 108
O=C(O)CNc1cccs1 | O=C(O)C/N=C1\C=CCS1 | 36
OCCc1ccnc(O)c1 | O=C1C=C(CCO)CC=N1 | 95
Oc1cc(OC(F)(F)F)ccn1 | O=C1C=C(OC(F)(F)F)CC=N1 | 94